Easiest reactions found, calculated (electronic energies, gas phase; reactants and products apart; ±3 kJ/mol)

Reactant: Br.CC(=O)OCc1ccc(N)cc1
Product: CC(=O)OCC1=CC=C(N)CC1Br
Barrier: 129 kJ/mol
Reaction energy: 32 kJ/mol

Reactant: Br.CC(=O)OCc1ccc(N)cc1
Product: CC(=O)OCC1=CC=C(N)C(Br)C1
Barrier: 168 kJ/mol
Reaction energy: 38 kJ/mol

Reactant: Br.CC(=O)OCc1ccc(N)cc1
Product: CBr.Nc1ccc(CO[C]O)cc1
Barrier: 397 kJ/mol
Reaction energy: 223 kJ/mol

Reactant: Br.CC(=O)OC[Si](C)(C)C
Product: CC(=O)Br.C[Si](C)(C)CO
Barrier: 93 kJ/mol
Reaction energy: 52 kJ/mol

Reactant: Br.CC(=O)OC[Si](C)(C)C
Product: C.C[Si](C)(C)COC(=O)Br
Barrier: 277 kJ/mol
Reaction energy: 19 kJ/mol

Reactant: Br.CC#CCOC(C)=O
Product: C/C=C1\COC(C)(Br)O1
Barrier: 138 kJ/mol
Reaction energy: -93 kJ/mol

Reactant: Br.CC#CCOC(C)=O
Product: CC(=O)OC/C=C(\C)Br
Barrier: 153 kJ/mol
Reaction energy: -134 kJ/mol

Reactant: Br.CC#CCOC(C)=O
Product: C/C=C(/Br)COC(C)=O
Barrier: 157 kJ/mol
Reaction energy: -130 kJ/mol

Reactant: Br.CC(=O)OCS
Product: CC(O)(Br)OCS
Barrier: 80 kJ/mol
Reaction energy: 24 kJ/mol

Reactant: Br.CC#CCC(=O)OC
Product: CC#CCC(O)(Br)OC
Barrier: 77 kJ/mol
Reaction energy: 13 kJ/mol

Reactant: Br.CC#CCC(=O)OC
Product: COC(=O)C/C=C(\C)Br
Barrier: 128 kJ/mol
Reaction energy: -128 kJ/mol

Reactant: Br.CC#CCC(=O)OC
Product: C/C=C(/Br)CC(=O)OC
Barrier: 151 kJ/mol
Reaction energy: -125 kJ/mol

Reactant: Br.CC(=O)OCCF
Product: CC(O)(Br)OCCF
Barrier: 81 kJ/mol
Reaction energy: 20 kJ/mol

Reactant: Br.CC(=O)OCCF
Product: CC(=O)Br.OCCF
Barrier: 103 kJ/mol
Reaction energy: 41 kJ/mol

Reactant: Br.CC(=O)OCCF
Product: CC(=O)O.FCCBr
Barrier: 157 kJ/mol
Reaction energy: -24 kJ/mol

Reactant: Br.COC(=O)CC(C)=O
Product: Br.COC(=O)/C=C(/C)O
Barrier: 62 kJ/mol
Reaction energy: -16 kJ/mol

Reactant: Br.COC(=O)CC(C)=O
Product: COC(O)(Br)CC(C)=O
Barrier: 65 kJ/mol
Reaction energy: 5 kJ/mol

Reactant: Br.COC(=O)CC(C)=O
Product: C.COC(=O)CC(=O)Br
Barrier: 219 kJ/mol
Reaction energy: -7 kJ/mol

Reactant: Br.COC(=O)CC(C)=O
Product: CC(=O)Br.COC(C)=O
Barrier: 223 kJ/mol
Reaction energy: -17 kJ/mol

Reactant: CC(=O)OCc1ccc(Cl)cc1.Cl
Product: CC(O)(Cl)OCc1ccc(Cl)cc1
Barrier: 87 kJ/mol
Reaction energy: 25 kJ/mol

Reactant: CC(=O)OCc1ccc(Cl)cc1.Cl
Product: CC(=O)Cl.OCc1ccc(Cl)cc1
Barrier: 120 kJ/mol
Reaction energy: 53 kJ/mol

Reactant: CC(=O)OCc1ccc(Cl)cc1.Cl
Product: CC(=O)OC[C@@H]1C=CC(Cl)=C[C@H]1Cl
Barrier: 210 kJ/mol
Reaction energy: 66 kJ/mol

Reactant: CC(=O)OCc1ccc(Cl)cc1.Cl
Product: CC(=O)OCC1(Cl)C=CC(Cl)=CC1
Barrier: 213 kJ/mol
Reaction energy: 61 kJ/mol

Reactant: CC(=O)OCc1ccc(Cl)cc1.Cl
Product: CC(=O)OCC1=CC=C(Cl)C(Cl)C1
Barrier: 219 kJ/mol
Reaction energy: 60 kJ/mol